[1,5] hydrogen shift, calculated reaction energy and barrier (gas phase, no zero-point energy; closed-shell steps only; machine-learned potential)

(reaction energy, barrier; kcal/mol)
- C=C1OC(N)=C(C=O)C1(C)Cl → C=C1OC(=N)/C(=C\O)C1(C)Cl: 2.9 ± 0.8, 8.5 ± 0.8
- C=C1C(Br)=CC/C1=C(/C)Br → C=C(Br)C1=C(C)C(Br)=CC1: -0.6 ± 0.7, 36.5 ± 0.7
- C/C=C(Br)\C=C(/C)P(C)N → C=C(/C=C(/Br)CC)P(C)N: 2.3 ± 0.7, 40.7 ± 0.7
- CCN(C=O)C(=O)CSC → CC[N+](=C/O)/C([O-])=C/SC: 39.5 ± 0.7, 41.6 ± 0.7
- CCC1=C(OC)N=CNN1C → CCC1C(OC)=NC=NN1C: -19.7 ± 0.8, 41.9 ± 0.8
- C#C/C(=N\CC)SN1NN1 → C=C=C(/N=C/C)SN1NN1: -0.8 ± 0.7, 42.3 ± 0.7
- CC(=O)C(=O)CN(C)C → C=[N+](C)C/C(O)=C(/C)[O-]: 41.7 ± 0.6, 42.5 ± 0.6
- CCC#C/C(=N\CC)OC → C/C=N/C(=C=CCC)OC: 7.8 ± 0.7, 42.5 ± 0.7
- ClC1=CCCN=C1 → ClC1=CN=CCC1: -1.1 ± 0.5, 45.1 ± 0.5
- ClC1=CCCN=C1 → ClC1=CNCC=C1: 2.7 ± 0.5, 49.6 ± 0.5
- CC(N)=C=NC#CO → C/C(N)=C/N=C=C=O: -34.6 ± 0.6, 58.4 ± 0.6
- O=C(C[SiH3])C(=O)Cc1ccco1 → O=C(C[SiH2-])C(=[OH+])Cc1ccco1: 54.1 ± 2.2, 60.5 ± 2.2
- CNCC#CC1COC1 → C[NH2+]CC#C[C-]1COC1: 55.4 ± 0.6, 61.4 ± 0.6
- C=C/C(C)=C/NCC → C/C=C(C)/C=N/CC: -5.6 ± 0.6, 81.8 ± 0.6
- O=C1C=C(Cl)C1Cl → OC1=CC(Cl)=C1Cl: 47.8 ± 0.5, 91.2 ± 0.5